Isomers, calculated energies in kJ/mol (gas phase, electronic energies; best shapes found; from a machine-learned potential, ±3 kJ/mol)

C/C=C1/OC(C)C1=C=C=S  0
CC#CC(=C=C=S)C(C)O  26
C=C=C=C(C=C=S)C(C)O  32
CC#C[C@]1(C=C=S)O[C@@H]1C  49
CC1=C=C(C=C=S)C(C)O1  58
CC#CC1=C=C(S)OC1C  105
CC1=C=C(C(C)O)C#CS1  177

CS(=O)(=O)C1CCC=C1F  0
C=S(=O)(O)C1CCC=C1F  195
CS(=O)(O)=C1CCC=C1F  199
CS1(=O)=CCCC=C(F)O1  230